Computed activation energies (electronic energies, gas phase; relative to separate molecules; ±0.8 kcal/mol)

reactant: FC[CH2:4]N=[CH2:3].N[C:1]#[C:2]C(=O)O
product: N/[CH:1]=[C:2](\C(=O)O)[CH2:3]/N=[CH:4]/CF
bonds: broken C4-H5; formed C1-H5, C2-C3
barrier: 27.1 kcal/mol

reactant: FC[CH2:4]N=[CH2:3].N[C:1]#[C:2]C(=O)O
product: N/[C:1](=[CH:2]\C(=O)O)[CH2:3]/N=[CH:4]/CF
bonds: broken C4-H5; formed C1-C3, C2-H5
barrier: 27.4 kcal/mol

reactant: FCCN=[CH2:3].N[C:1]#CC(O)=[O:2]
product: N[CH:1]=C=C(O)[O:2]/[CH:3]=N/CCF
bonds: broken C3-H4; formed C1-H4, O2-C3
barrier: 66.3 kcal/mol

* * *

reactant: C=[N:1][C:2](C)(SC)[CH:3](O)[OH:4]
product: O[CH:3]=[O:4].[CH2-]/[NH+:1]=[C:2](\C)SC
bonds: broken C2-C3, O4-H5; formed N1-H5
barrier: 38.4 kcal/mol

reactant: C[C:2](N=[CH2:1])(C(O)O)[S:3][CH3:4]
product: C/[C:2](=N\[CH3:1])C(O)O.[S:3]=[CH2:4]
bonds: broken C2-S3, C4-H5; formed C1-H5
barrier: 43.2 kcal/mol

reactant: C=NC(C)(SC)[CH:1]([OH:2])[OH:3]
product: C=NC(C)(SC)[CH:1]=[O:2].[OH2:3]
bonds: broken C1-O3, O2-H4; formed O3-H4
barrier: 45.5 kcal/mol

* * *

reactant: C(C1=[CH:2][SiH2]1)#[N:1].CC(O)(Cl)[NH:3]C
product: C[C@@](O)(Cl)[N:3](C)[C@@H:2]1[SiH2]C1=C=[NH:1]
bonds: broken N3-H4; formed N1-H4, C2-N3
barrier: 40.7 kcal/mol

reactant: C(C1=[CH:2][SiH2]1)#[N:1].CC(O)(Cl)N[CH3:3]
product: C[C@](O)(Cl)N[CH2:3][C@@H:2]1[SiH2]C1=C=[NH:1]
bonds: broken C3-H4; formed N1-H4, C2-C3
barrier: 88.8 kcal/mol